Computed reactions and their energies (electronic energies, gas phase; products apart; closed-shell steps only; ±3 kJ/mol)

reaction, reaction energy (kJ/mol)
CC/C(CC=N)=C(\Br)CS>>C#N.C=C(CC)C(Br)CS  39
CC/C(CC=N)=C(\Br)CS>>CC[C@@H](CC=N)[C@]1(Br)CS1  4
CC/C(CC=N)=C(\Br)CS>>C/C=C1\C[C@@H](N)[C@]1(Br)CS  17
C=C(C)COC(=O)C(C)CC>>C=C1COC(C(C)CC)OC1  83
C=C(C)COC(=O)C(C)CC>>C=C(C)CO.CCC(C)=C=O  174